Addition, calculated reaction energy (gas phase, electronic energies; relative to separate molecules; closed-shell steps only; machine-learned potential, ±0.6 kcal/mol)

(reaction energy; kcal/mol)
C=CC(C)=O.C=CN(C)C → C=C=C(C)OCCN(C)C: 15
C#N.CC(=O)C(F)F → C=NOC(=C)C(F)F: 38
CN.COCC=O → CNC(O)COC: -18
C#CC(=C)CS.C=CO[SiH2]C → C=CO[SiH](C)C=C=C(C)CS: -38
CC=O.S → CC(O)S: -12
Cl.O=CCC=O → O=CCC(O)Cl: -14
C=[N+](C)[O-].CC(=O)CF → C=[N+]([O-])CC(C)(O)CF: -19
O=CCC1CO1.c1c[nH]cn1 → O[C@H](C[C@@H]1CO1)n1ccnc1: -15
NO.O=CCOC(F)(F)F → ONC(O)COC(F)(F)F: -19
CC(=O)S(C)=O.CNC → CN(C)C(C)(O)S(C)=O: -14
C=C(S)C1=NC1=O.CC1=COC1F → C=C1[C@H](F)O[C@H]1[C@](C)(S)C1=NC1=O: -28
Br.CC#CC(C)=O → C/C=C(/Br)C(C)=O: -29
CC#CCC=O.F → CC#CCC(O)F: -13
C/C(=C/N)CP.C=CC(Cl)=C=O → C/C(=C/NC/C=C(/Cl)C=O)CP: -20
CSCCC=N.NC(=O)C(N)=S → CSCCC(=N)S/C(N)=C(\N)O: 4